Isomers by computed energy, kcal/mol (gas phase, no zero-point energy; best shapes found; from a machine-learned potential)

CC1=C(C)C(C)CC1 < C=C1[C@@H](C)CC[C@@H]1C < C[C@H]1CC[C@]2(C)C[C@H]12
0.0, 4.9 ± 0.3, 13.2 ± 0.3

O=NC1=CCOC=C1 < C=C/C(=C\C=O)N=O < O=N[C@]12C=CO[C@H]1C2
0.0, 7.2 ± 2.1, 11.9 ± 0.6

O=C1NCC=C1Cl < O=C1CNC=C1Cl < N=C/C=C(/Cl)C=O < O=C=C(Cl)C1CN1 < N=CCOC#CCl
0.0, 12.5 ± 0.5, 30.9 ± 0.5, 54.2 ± 0.5, 82.4 ± 0.5

NC1=C[C@H]2O[C@@]2(C=O)C=C1 < Nc1ccc(C2OO2)cc1 < [NH2+]=C1C=CC(=CO[O-])C=C1
0.0, 26.1 ± 0.8, 44.5 ± 0.7

C=C(OC)C(C)C(C)=C=S < CC(=C=S)[C@H](C)[C@@H]1CCO1 < CO[C@]12CC(=S)[C@@]1(C)[C@@H]2C
0.0, 3.8 ± 0.7, 7.2 ± 0.7

CSC(C#[N+][O-])C[O-] < C=C(/C=[S+]/C)N([O-])[O-] < CSC1CC1=[N+]([O-])[O-] < CSC1=C(N([O-])O)C1 < CSC1C=C1N([O-])O
0.0, 10.9 ± 0.6, 18.8 ± 0.6, 51.6 ± 0.6, 54.2 ± 0.6